Easiest reactions found, calculated (gas phase, no zero-point energy; products apart; closed-shell steps only)

**O=C(F)C(=O)S**
- O=C(F)C(O)=S: reaction energy 0.10 ± 0.02 eV, activation energy 1.53 ± 0.02 eV  ([1,3] hydrogen shift)
- O=C1SC1(O)F: reaction energy 1.16 ± 0.02 eV, activation energy 1.61 ± 0.02 eV

**NCC(=O)C(=O)S**
- NCC1(O)SC1=O: reaction energy 0.59 ± 0.02 eV, activation energy 1.28 ± 0.02 eV
- NCC(=O)C(O)=S: reaction energy 0.07 ± 0.02 eV, activation energy 1.58 ± 0.02 eV  ([1,3] hydrogen shift)
- O=C1CNC1=O.S: reaction energy 0.83 ± 0.02 eV, activation energy 2.08 ± 0.02 eV  (loss of hydrogen sulfide)

**O=CC(=O)C=O**
- O=C=CO.[C-]#[O+]: reaction energy 0.56 ± 0.01 eV, activation energy 1.99 ± 0.01 eV  (loss of carbon monoxide)
- O=CC=O.[C-]#[O+]: reaction energy -0.19 ± 0.01 eV, activation energy 2.11 ± 0.01 eV  (loss of carbon monoxide)
- O=C=COC=O: reaction energy -0.08 ± 0.01 eV, activation energy 2.29 ± 0.09 eV  ([1,3] shift of a group)
- O=C[C@@]12O[C@@H]1O2: reaction energy 3.17 ± 0.01 eV, activation energy 3.24 ± 0.01 eV

**O=CC(=O)F**
- O=CF.[C-]#[O+]: reaction energy -0.21 ± 0.02 eV, activation energy 1.90 ± 0.02 eV  (loss of carbon monoxide)
- O=CO[C]F: reaction energy 1.77 ± 0.02 eV, activation energy 2.61 ± 0.02 eV  ([1,2] shift of a group)

**CC(=O)OC(=O)C(=O)c1cccs1**
- C=C=O.O=C(O)C(=O)c1cccs1: reaction energy 1.11 ± 0.04 eV, activation energy 1.70 ± 0.04 eV  (loss of ketene)
- C=C1OC(=O)C(O)(c2cccs2)O1: reaction energy 0.67 ± 0.04 eV, activation energy 2.10 ± 0.04 eV
- C=C(O)OC(=O)C(=O)c1cccs1: reaction energy 0.80 ± 0.04 eV, activation energy 3.35 ± 0.04 eV  ([1,3] hydrogen shift)
- C[C@]12OC(=O)C(=C3SC=C[C@H]3O1)O2: reaction energy 3.38 ± 0.04 eV, activation energy 3.58 ± 0.04 eV

**O=CC(=O)Br**
- O=CBr.[C-]#[O+]: reaction energy -0.11 ± 0.02 eV, activation energy 1.28 ± 0.02 eV  (loss of carbon monoxide)
- O[C]Br.[C-]#[O+]: reaction energy 1.91 ± 0.02 eV, activation energy 2.65 ± 0.02 eV  (loss of carbon monoxide)

**COCC(=O)C(=O)C(N)=O**
- COCC(=O)C(=O)C(=N)O: reaction energy 0.61 ± 0.03 eV, activation energy 2.20 ± 0.03 eV  ([1,3] hydrogen shift)
- COCC(=O)C1(O)OC1=N: reaction energy 1.69 ± 0.03 eV, activation energy 2.29 ± 0.03 eV
- COCC(=O)OC(N)=C=O: reaction energy 1.25 ± 0.03 eV, activation energy 2.63 ± 0.03 eV  ([1,3] shift of a group)
- COCC(O)=C=O.N=C=O: reaction energy 1.43 ± 0.03 eV, activation energy 2.64 ± 0.03 eV  (loss of isocyanic acid)
- COCC1(O)OC(=N)C1=O: reaction energy 1.07 ± 0.03 eV, activation energy 2.67 ± 0.03 eV

**C#CC(=O)C(=O)CC(C)=O**
- C=C=C=O.CC(=O)C=C=O: reaction energy 0.93 ± 0.02 eV, activation energy 2.63 ± 0.02 eV
- C#CC(=O)C1(O)CC(=C)O1: reaction energy 0.91 ± 0.02 eV, activation energy 2.75 ± 0.02 eV
- C#CC(=O)/C(O)=C/C(C)=O: reaction energy -0.20 ± 0.02 eV, activation energy 2.85 ± 0.02 eV  ([1,3] hydrogen shift)
- C#CC(=O)C(=O)CC(=C)O: reaction energy 0.50 ± 0.02 eV, activation energy 3.11 ± 0.02 eV  ([1,3] hydrogen shift)